Computed reactant, transition state and product (electronic energies, gas phase; machine-learned potential, ±0.6 kcal/mol)

COc1ccc(/C(O)=C/C(C)=O)cc1 → COc1ccc(C(=O)/C=C(/C)O)cc1 ([1,5] hydrogen shift)

Start (Å)
C -0.24 4.02 -2.94
C 0.32 2.64 -2.71
O 1.05 2.14 -3.58
C -0.01 1.94 -1.50
C 0.47 0.67 -1.28
O 1.25 0.07 -2.17
C 0.18 -0.14 -0.09
C -0.49 0.39 1.02
C -0.76 -0.39 2.13
C -0.37 -1.73 2.14
O -0.69 -2.42 3.27
C -0.31 -3.79 3.31
C 0.29 -2.28 1.05
C 0.56 -1.47 -0.06
H -0.75 4.41 -2.06
H 0.56 4.68 -3.24
H -0.95 3.96 -3.77
H -0.66 2.40 -0.78
H 1.35 0.73 -2.92
H -0.78 1.43 1.04
H -1.26 0.01 2.99
H -0.80 -4.35 2.51
H -0.66 -4.16 4.27
H 0.77 -3.90 3.24
H 0.60 -3.31 1.04
H 1.08 -1.89 -0.91

Saddle point (Å), 2.4 kcal/mol above the start
C -0.22 3.98 -2.99
C 0.29 2.62 -2.66
O 1.04 2.05 -3.53
C -0.03 1.97 -1.47
C 0.47 0.67 -1.27
O 1.21 0.14 -2.17
C 0.18 -0.14 -0.07
C -0.49 0.39 1.05
C -0.75 -0.40 2.14
C -0.37 -1.74 2.15
O -0.68 -2.44 3.27
C -0.31 -3.81 3.31
C 0.30 -2.28 1.05
C 0.57 -1.47 -0.05
H -0.74 4.43 -2.15
H 0.61 4.62 -3.29
H -0.90 3.91 -3.84
H -0.68 2.44 -0.75
H 1.26 0.99 -3.00
H -0.79 1.43 1.06
H -1.26 -0.00 3.01
H -0.80 -4.36 2.51
H -0.65 -4.18 4.27
H 0.77 -3.92 3.23
H 0.61 -3.31 1.04
H 1.08 -1.88 -0.90

Product (Å), -0.8 kcal/mol from the start
C -0.24 3.98 -2.92
C 0.29 2.62 -2.64
O 1.05 2.13 -3.61
C 0.01 1.92 -1.51
C 0.53 0.58 -1.32
O 1.25 0.05 -2.19
C 0.20 -0.18 -0.09
C -0.47 0.37 1.00
C -0.76 -0.39 2.12
C -0.38 -1.74 2.16
O -0.71 -2.41 3.29
C -0.35 -3.77 3.36
C 0.29 -2.31 1.08
C 0.57 -1.52 -0.03
H -0.77 4.38 -2.07
H 0.59 4.65 -3.18
H -0.90 3.94 -3.78
H -0.62 2.38 -0.77
H 1.31 1.22 -3.31
H -0.77 1.41 1.00
H -1.27 0.03 2.97
H -0.83 -4.35 2.57
H -0.70 -4.12 4.33
H 0.73 -3.90 3.30
H 0.59 -3.34 1.09
H 1.09 -1.95 -0.88

Changing bonds at start, saddle and product (Å; atoms numbered as listed): O6-H19 1.00, 1.19, 1.62; O3-H19 1.59, 1.21, 1.00


C#C[C@H]1S[C@]1(C)F → C=C=CSC(=C)F

Start (Å)
C 0.89 -2.23 -0.79
C 0.45 -1.12 -0.96
C -0.06 0.20 -1.18
S -1.85 0.52 -0.92
C -0.40 1.08 -0.03
C -0.18 0.68 1.40
F -0.07 2.39 -0.22
H 1.28 -3.21 -0.64
H 0.34 0.73 -2.03
H -0.84 1.26 2.04
H -0.40 -0.38 1.52
H 0.85 0.87 1.67

Saddle point (Å), 52.7 kcal/mol above the start
C 0.30 -0.95 -1.58
C 1.18 -0.27 -0.98
C 1.58 0.51 0.04
S 0.63 1.97 0.40
C -0.38 0.70 1.02
C -1.38 0.02 0.30
F -0.10 0.25 2.25
H -0.00 -1.32 -2.53
H 2.29 0.19 0.78
H -1.92 0.63 -0.41
H -1.99 -0.64 0.90
H -0.73 -0.74 -0.54

Product (Å), +7.6 kcal/mol from the start
C 0.79 -1.48 -1.76
C 1.20 -0.54 -0.95
C 1.57 0.39 -0.12
S 0.47 1.72 0.33
C -0.76 0.82 1.19
C -2.07 0.88 0.93
F -0.31 0.08 2.21
H 0.93 -1.40 -2.83
H 2.55 0.41 0.33
H -2.41 1.44 0.08
H -2.77 0.40 1.59
H 0.30 -2.36 -1.37

Bond lengths, start to saddle to product (Å; atoms in order): C3-C5 1.48, 2.20, 2.71; C6-H12 1.09, 1.31, 4.63; C1-H12 3.96, 1.47, 1.08


CC1C(=O)SC(=O)SC1=O → CC1C(=O)SC1=O.O=C=S

Start (Å)
C 1.30 -0.29 -0.77
C 0.67 -0.18 0.63
C 0.18 1.23 0.86
O 0.79 2.02 1.52
S -1.26 1.84 -0.01
C -2.15 0.44 -0.65
O -3.04 0.64 -1.42
S -1.91 -1.22 -0.06
C -0.35 -1.27 0.82
O -0.12 -2.26 1.45
H 1.71 -1.29 -0.91
H 0.57 -0.10 -1.55
H 2.11 0.43 -0.87
H 1.43 -0.35 1.39

Saddle point (Å), 37.0 kcal/mol above the start
C 1.98 -0.34 -0.22
C 0.58 -0.25 0.39
C 0.04 1.16 0.26
O 0.37 2.13 0.88
S -1.15 1.03 -1.09
C -2.77 0.40 0.32
O -3.63 1.18 0.36
S -2.26 -1.08 0.88
C -0.41 -1.00 -0.48
O -0.35 -1.92 -1.20
H 2.33 -1.37 -0.20
H 1.98 0.01 -1.25
H 2.65 0.29 0.37
H 0.57 -0.61 1.42

Product (Å), -7.9 kcal/mol from the start
C 2.17 -0.34 -0.14
C 0.68 -0.16 0.08
C 0.17 1.27 -0.07
O 0.45 2.28 0.48
S -1.00 0.92 -1.42
C -3.39 0.07 1.18
O -3.90 1.07 0.94
S -2.69 -1.29 1.52
C -0.21 -0.68 -1.04
O -0.34 -1.75 -1.53
H 2.42 -1.40 -0.13
H 2.47 0.08 -1.10
H 2.73 0.16 0.65
H 0.36 -0.58 1.04

Changing bonds at start, saddle and product (Å; atoms numbered as listed): S5-C6 1.78, 2.24, 3.63; S8-C9 1.79, 2.29, 3.61; S5-C9 3.35, 2.25, 1.82